Computed reactions and their energies (electronic energies, gas phase; products apart; closed-shell steps only; from a machine-learned potential)

COC1=C(Cl)C=C=CC1

| product | reaction energy (kcal/mol) |
|---|---|
| C#C/C=C(/Cl)C(=C)OC | -12.0 ± 0.6 |
| COC12CC=C1C=C2Cl | +25.8 ± 0.6 |
| COC1CC#CC=C1Cl | +14.4 ± 0.6 |

* * *

C=C1OC(C=O)=CC1F

| product | reaction energy (kcal/mol) |
|---|---|
| C=C1C=C=C(C=O)O1.F | +63.5 ± 0.6 |
| C=C1[C@H](C(=O)C=O)[C@@H]1F | +26.6 ± 0.6 |
| C=C/C(F)=C\C(=O)C=O | -2.3 ± 0.6 |
| C=C=C(F)CC(=O)C=O | +20.2 ± 0.6 |
| O=CC1=CC(F)C(=O)C1 | -16.8 ± 0.7 |

* * *

C=CC1=NOCN1C

| product | reaction energy (kcal/mol) |
|---|---|
| C=CC(=N)N(C)C=O | -45.0 ± 0.6 |
| C=[N+]1CO[N-]/C1=C/C | +51.1 ± 2.1 |
| CN1CCC=C1N=O | +11.8 ± 0.6 |
| C=C[C-]1NOC=[N+]1C | +45.3 ± 0.6 |
| C=NCON=C=CC | +29.7 ± 0.6 |
| C=CC1[N-]OC=[N+]1C | +39.7 ± 0.6 |
| C=C=C1NOCN1C | +33.6 ± 0.6 |
| C=C/C(N=O)=N/CC | +22.0 ± 2.1 |

* * *

F[C@H]1C[C@H]1Cl

| product | reaction energy (kcal/mol) |
|---|---|
| C=CC(F)Cl | -12.7 ± 0.3 |
| C=C(F)CCl | -13.8 ± 0.3 |
| C/C(Cl)=C/F | -13.3 ± 0.3 |
| C=C(Cl)CF | -12.6 ± 0.3 |
| ClC1C=C1.F | +28.5 ± 0.3 |
| Cl.FC1C=C1 | +31.5 ± 0.3 |

* * *

O=C=C1CCC=N1

| product | reaction energy (kcal/mol) |
|---|---|
| O=CC1=NC=CC1 | -8.9 ± 0.5 |
| C1=CN=CC1.[C-]#[O+] | -4.6 ± 0.5 |
| O=C=C1CC[C]N1 | +37.8 ± 0.5 |
| [C-]#[N+]C(=C=O)CC | +19.8 ± 0.5 |
| O=CC1=N[C@H]2C[C@@H]12 | +38.4 ± 0.5 |

* * *

[N-]=[N+]=NC(=O)C/C=C/CCN

| product | reaction energy (kcal/mol) |
|---|---|
| N#N.NCC/C=C/CN=C=O | -52.2 ± 0.8 |
| NCC[C@H]1N=NN2C(=O)C[C@H]12 | +5.6 ± 0.8 |
| [N-]=[N+]=N[C@H]1C=C[C@@H](CCN)O1 | +11.7 ± 0.8 |
| C/C=C/CC(=O)N=[N+]=[N-].C=N | +21.3 ± 0.8 |

* * *

C[C@H]1[C@@H](O)[C@@H](C)[C@H]1F

| product | reaction energy (kcal/mol) |
|---|---|
| C/C=C\F.C/C=C\O | +20.6 ± 0.6 |
| CC[C@H](F)[C@H](C)C=O | -12.9 ± 0.6 |

* * *

CNC(=N)OO

| product | reaction energy (kcal/mol) |
|---|---|
| C/N=C(/N)OO | +6.2 ± 0.4 |